Addition: 10 computed examples (gas phase, no zero-point energy; relative to separate molecules; closed-shell steps only; ±0.03 eV)

(barrier, reaction energy; eV)
BC.COCC(=O)Cl | CBOC(Cl)COC | 0.32 | -2.16
CN.O=C(Cl)CO | CNC(O)(Cl)CO | 1.24 | -0.40
C=CO.O=C(Cl)C[SiH3] | CC(O)O/C(Cl)=C\[SiH3] | 1.44 | -0.16
C#N.CC#CCC(=O)Cl | C=C=C(C=N)CC(=O)Cl | 1.49 | -0.55
CC(C)CC(=O)Cl.Cl | CC(C)CC(O)(Cl)Cl | 1.50 | 0.12
C=COC.CCCC(=O)Cl | CC/C=C(/Cl)OC(C)OC | 1.59 | 0.01
CC(C)CC(=O)Cl.F | CC(C)CC(O)(F)Cl | 1.78 | -0.07
C1=CCC=C1.COCC(=O)Cl | CO/C=C(\Cl)OC1CC=CC1 | 1.86 | 0.29
C=COC.O=C(Cl)C[SiH3] | COCCO/C(Cl)=C/[SiH3] | 2.17 | 0.32
C=COC.CCCC(=O)Cl | C=COCC(O)(Cl)CCC | 3.76 | -0.40